Calculated relative energies of isomers, kcal/mol (gas phase, electronic energies; best shapes found; machine-learned potential, ±0.5 kcal/mol)

| isomer | energy |
|---|---|
| C=CC(=O)N=C=O | 0.0 |
| O=C=NC1CC1=O | 37.7 |
| O=C1CC2C(=O)N12 | 46.9 |